Lowest calculated barriers found (gas phase, electronic energies; reactants and products apart; closed-shell steps only; ±0.8 kcal/mol)

From N#CC=C=CO.N=C=C1NO1

| product | barrier (kcal/mol) | reaction energy (kcal/mol) | kind |
|---|---|---|---|
| N#C[C@@H](/C=C/O)[C@]1(C#N)NO1 | 9.2 | -82.2 | addition |

From O=C(O)N(CCO)c1ccc(C(F)(F)F)cc1

| product | barrier (kcal/mol) | reaction energy (kcal/mol) | kind |
|---|---|---|---|
| O=C=O.OCC/N=C1\C=CC(C(F)(F)F)=CC1 | 45.2 | 25.9 | loss of carbon dioxide |
| C=CO.O=C(O)/N=C1\C=CC(C(F)(F)F)=CC1 | 73.9 | 48.0 |  |

From C/C(=C\N)C(CO)OC(C)C

| product | barrier (kcal/mol) | reaction energy (kcal/mol) | kind |
|---|---|---|---|
| CC(C)O[C@@H](CO)[C@H](C)C=N | 75.0 | 3.2 | [1,3] hydrogen shift |
| C=C(OC(C)C)/C(C)=C/N.O | 78.8 | 6.9 | loss of water |

From O=C(O)N(CF)B(O)O

| product | barrier (kcal/mol) | reaction energy (kcal/mol) | kind |
|---|---|---|---|
| O=C=NCF.OB(O)O | 43.8 | 31.9 |  |
| O=C=O.OB(O)NCF | 56.3 | 3.2 | loss of carbon dioxide |
| OB(O)/N=C(\O)OCF | 88.5 | 26.4 | [1,3] shift of a group |